Lowest calculated barriers found (gas phase, electronic energies; products apart; closed-shell steps only; ±0.5 kcal/mol)

C=C(O)C(C)CC
→ CCC(C)C(C)=O: ΔE = -11 kcal/mol, barrier 57 kcal/mol  ([1,3] hydrogen shift)
→ C/C=C(/C)O.C=C: ΔE = 26 kcal/mol, barrier 59 kcal/mol  (loss of ethylene)
→ C#CC(C)CC.O: ΔE = 30 kcal/mol, barrier 84 kcal/mol  (loss of water)
→ C=C=C(C)CC.O: ΔE = 28 kcal/mol, barrier 89 kcal/mol  (loss of water)
→ C=C=O.CCCC: ΔE = 18 kcal/mol, barrier 90 kcal/mol  (loss of ketene)

* * *

CC/C=C(\C)C(C)/C(C)=N/C
→ CCC/C(C)=C(C)/C(C)=N/C: ΔE = 2 kcal/mol, barrier 84 kcal/mol  ([1,3] hydrogen shift)